Lowest calculated barriers found (gas phase, electronic energies; reactants and products apart; closed-shell steps only; from a machine-learned potential)

C=NC/C(P)=C/C

| product | reaction energy (eV) | barrier (eV) | kind |
|---|---|---|---|
| C[C@H]1CN2C[C@@]12P | +0.67 ± 0.02 | 2.55 ± 0.09 |  |
| C=NC.CC#CP | +1.35 ± 0.02 | 2.77 ± 0.02 |  |
| C=NCC(=P)CC | -0.02 ± 0.02 | 3.07 ± 0.02 | [1,3] hydrogen shift |
| C=CC1(P)CN1C | +0.71 ± 0.02 | 3.24 ± 0.02 |  |
| C=CC(=P)CNC | +0.11 ± 0.02 | 3.28 ± 0.02 |  |

C/C=C1\CCNC1

| product | reaction energy (eV) | barrier (eV) | kind |
|---|---|---|---|
| C=C(CC)CC=N | +0.18 ± 0.02 | 3.30 ± 0.09 |  |

CC(C#N)C1=C(N)C1

| product | reaction energy (eV) | barrier (eV) | kind |
|---|---|---|---|
| C=C([C]N)C(C)C#N | +0.05 ± 0.02 | 1.50 ± 0.02 | ring opening |
| CC=C=N.NC1=C=C1 | +2.75 ± 0.02 | 3.22 ± 0.03 |  |
| CC(=C=N)C(C)C#N | -1.06 ± 0.02 | 3.31 ± 0.02 |  |
| C[C@H]1C(=N)[C@@]12C=C2N | +1.93 ± 0.02 | 3.56 ± 0.02 |  |

CC1=CC(C)(C)S[C@H](C)[C@@H]1C

| product | reaction energy (eV) | barrier (eV) | kind |
|---|---|---|---|
| C.CC1=CC(C)=C(C)C(C)S1 | +0.56 ± 0.03 | 3.38 ± 0.03 | loss of methane |
| CC(=S)C(C)/C(C)=C\C(C)C | +0.80 ± 0.03 | 3.44 ± 0.10 |  |
| C=CC(C)/C(C)=C\C(C)(C)S | +1.21 ± 0.03 | 3.67 ± 0.09 |  |

C/C(C#N)=C/N.CC(O)(S)CN

| product | reaction energy (eV) | barrier (eV) | kind |
|---|---|---|---|
| C/C(=C/N)C(=N)NCC(C)(O)S | -0.62 ± 0.04 | 2.68 ± 0.04 | addition |

B[C@H]1O[C@H]1CC

| product | reaction energy (eV) | barrier (eV) | kind |
|---|---|---|---|
| CCC1[BH2-]C=[O+]1 | +0.27 ± 0.02 | 0.94 ± 0.02 | [1,2] shift of a group |
| OC1CBCC1 | -1.55 ± 0.02 | 1.52 ± 0.02 |  |
| BC(O)/C=C/C | -0.40 ± 0.02 | 2.88 ± 0.02 |  |